Loss of acetaldehyde: 12 computed examples (gas phase, no zero-point energy; reactants and products apart; closed-shell steps only; machine-learned potential)

(barrier, reaction energy; kcal/mol)
- C=C=NOC(C)O → CC#[N+][O-].CC=O: 49.5 ± 0.5, +4.7 ± 0.5
- C=C=NOC(C)O → C=CN=O.CC=O: 53.5 ± 0.5, +14.2 ± 0.5
- C=COC(C)(F)CNC → CC=O.CN/C=C(\C)F: 55.1 ± 0.7, +14.0 ± 0.6
- CC(O)ON(CO)CNO → CC=O.OCN(O)CNO: 55.2 ± 0.7, +15.2 ± 0.7
- B1CCO1.CC(=O)C(=O)S → B1CCO1.CC=O.O=C=S: 62.9 ± 0.7, -4.3 ± 0.7
- CC(=O)O[C@H]1CC[C@@H](CC#N)C1 → CC=O.N#CCC1CCC(=O)C1: 73.5 ± 0.9, +25.4 ± 0.8
- CC(=O)[C@H]1CC[C@H](CF)C1 → CC=O.FCC1CC=CC1: 77.1 ± 0.7, +28.3 ± 0.7
- CC(=O)[C@H]1CC[C@H](C(F)F)C1 → CC=O.FC(F)C1CC=CC1: 78.3 ± 0.8, +28.1 ± 0.8
- CC(O)/C(=C\F)CCCN → CC=O.NCCC/C=C\F: 79.2 ± 0.8, +13.8 ± 0.7
- CC(=O)C1CCCC1 → C1=CCCC1.CC=O: 82.0 ± 0.3, +28.4 ± 0.3
- CC(=O)[C@H]1CC[C@H](S(C)(=O)=O)C1 → CC=O.CS(=O)(=O)C1C=CCC1: 89.1 ± 0.9, +29.6 ± 0.8
- CC(O)/C(=C\F)CCCN → CC=O.NCCC/C=C/F: 98.6 ± 0.7, +14.3 ± 0.7